Computed reactions, easiest found (gas phase, electronic energies; reactants and products apart; closed-shell steps only; machine-learned potential)

product, reaction energy, barrier (kcal/mol)

C/N=C/C(N)CN
C=C(N)/C=N/C.N	+5 ± 1	61 ± 1  (loss of ammonia)
C/N=C/C=C/N.N	+7 ± 1	69 ± 1  (loss of ammonia)
CN/C=C(/N)CN	+5 ± 1	70 ± 1  ([1,3] hydrogen shift)
C=N/C=C/CN.N	+17 ± 1	82 ± 1  (loss of ammonia)
C/N=C/CN.C=N	+25 ± 1	101 ± 1


C=P.CCC=N
C/C=C\NPC	-32 ± 1	16 ± 1  (addition)
CC/C=N\PC	-31 ± 1	27 ± 1  (addition)
C=PNCCC	-31 ± 1	30 ± 1  (addition)
CCC1NCP1	-16 ± 1	46 ± 2  ([2+2] cycloaddition)


COCC[SiH2]C
C=C.CO[SiH2]C	-6 ± 1	39 ± 1  (loss of ethylene)
C=C[SiH2]C.CO	+17 ± 1	66 ± 1  (loss of methanol)
C=COC.C[SiH3]	+27 ± 1	76 ± 1
CO.C[SiH]1CC1	+25 ± 1	80 ± 1  (loss of methanol)
C[SiH]1CCOC1.[H][H]	+15 ± 1	82 ± 1  (loss of hydrogen)
C=O.CC[SiH2]C	+10 ± 1	84 ± 1  (loss of formaldehyde)
C.COCC=[SiH2]	+51 ± 1	96 ± 1  (loss of methane)